Computed reactions, easiest found (electronic energies, gas phase; relative to separate molecules; from a machine-learned potential, ±9 kJ/mol)

reaction, barrier, reaction energy (kJ/mol)
CSN=C=C=S.NC1=C2CC12S>>CSN=C=C1SC12CC(S)=C2N  -17  -290